Computed reactions, easiest found (gas phase, no zero-point energy; reactants and products apart; closed-shell steps only; ±3 kJ/mol)

Reactions of C#C/C(C)=C/Cl.CC1=CC12NS2
1. CC1=C=C[C@H]2[C@@](C)([C@H]1Cl)[C@]21NS1; Ea = 76 kJ/mol, energy change -170 kJ/mol  ([4+2] cycloaddition)
2. CC1=C=C[C@]2(C)[C@H]([C@@H]1Cl)[C@]21NS1; Ea = 84 kJ/mol, energy change -172 kJ/mol  ([4+2] cycloaddition)
3. C#C[C@]1(C)[C@H]2C(C)=C2SN[C@H]1Cl; Ea = 186 kJ/mol, energy change -164 kJ/mol

* * *

Reactions of COc1nccnn1
1. C1=NCC=NN=1.C=O; Ea = 445 kJ/mol, energy change +322 kJ/mol  (loss of formaldehyde)

* * *

Reactions of C/C=N/CO.O=C=NC(F)=S
1. C/C=N/COC(=O)/N=C(/F)S; Ea = 15 kJ/mol, energy change -87 kJ/mol  (addition)
2. C/C=N/C(O)C(=O)/N=C(/F)S; Ea = 181 kJ/mol, energy change -62 kJ/mol  (addition)
3. C/C=N/[C@H](O)[C@@](F)(S)N=C=O; Ea = 240 kJ/mol, energy change -90 kJ/mol  (addition)

* * *

Reactions of CN=C=C(O)C(C)O
1. C/N=C/C(=O)C(C)O; Ea = 201 kJ/mol, energy change -107 kJ/mol  ([1,3] hydrogen shift)
2. CC=O.CNC#CO; Ea = 207 kJ/mol, energy change +147 kJ/mol  (loss of acetaldehyde)
3. C/N=C1\O[C@H](C)[C@H]1O; Ea = 272 kJ/mol, energy change -64 kJ/mol

* * *

Reactions of C/C=C/C(C)(CC)SC
1. C=S.CC/C=C(\C)CC; Ea = 179 kJ/mol, energy change +118 kJ/mol
2. C=C.CC/C=C(\C)SC; Ea = 260 kJ/mol, energy change +116 kJ/mol  (loss of ethylene)
3. CC[C@]1(C)C[C@H](C)CS1; Ea = 372 kJ/mol, energy change -80 kJ/mol
4. CS[C@]1(C)CC[C@@H](C)C1; Ea = 425 kJ/mol, energy change -59 kJ/mol

* * *

Reactions of CSc1cc(C)no1.C[C@H]1C[C@@H](N)N1
1. CS[C@]1(N2[C@@H](C)C[C@H]2N)CC(C)=NO1; Ea = 187 kJ/mol, energy change -30 kJ/mol  (addition)
2. C.CSc1cc(N[C@@H]2C[C@H](C)N2)no1; Ea = 401 kJ/mol, energy change +1 kJ/mol